Loss of hydrogen bromide: 12 computed examples (gas phase, electronic energies; closed-shell steps only; machine-learned potential)

(barrier; kJ/mol)
C[C@H](C#N)[C@]1(Br)[C@H](C)C1(C)C>>Br.CC1=C(C(C)C#N)C1(C)C  277 ± 3
CCC(=O)OCBr>>Br.O=C1CCCO1  326 ± 2
OC1(Br)COCN1>>Br.O=C1COCN1  33 ± 2
C=C(N)COCCBr>>Br.C=COCC(=C)N  263 ± 2
CC(C)(C#CS)/C=C/Br>>Br.C#CC(C)(C)C#CS  308 ± 3
N=C(O)CC(Cl)Br>>Br.N=C(O)/C=C/Cl  244 ± 2
C[C@H](Br)CC(N)(N)[C@H](C)N=N>>Br.C=CCC(N)(N)C(C)N=N  206 ± 3
C#C[C@]1(Br)C[C@@H]1CBr>>Br.C#CC1=CC1CBr  275 ± 9
F[C@H]1C=N[C@H](Br)SC1>>Br.FC1=CN=CSC1  141 ± 2
C[C@H](C#N)[C@]1(Br)[C@H](C)C1(C)C>>Br.C/C(C#N)=C1/C(C)C1(C)C  239 ± 3
COC(Br)(C#CCN)ON>>Br.COC(=C=C=CN)ON  122 ± 3
OC1(Br)COCN1>>Br.OC1=COCN1  126 ± 2